Calculated reactions and barriers (electronic energies, gas phase; products apart; machine-learned potential, ±3 kJ/mol)

reactant: CNC1=[C:1](S)[CH2:2]N=C=C1C
product: CNC1=C(C)[C]N=[CH:2][CH:1]1S
bonds: broken C2–H3; formed C1–H3
reaction energy: +32 kJ/mol
barrier: 214 kJ/mol

reactant: C=CC(/N=[C:1](/[SH:2])[Br:3])=C(\C)[SiH2]N
product: C=C/C(N=[C:1]=[S:2])=C(\C)[SiH2]N.[BrH:3]
bonds: broken C1–Br3, S2–H4; formed Br3–H4
reaction energy: -5 kJ/mol
barrier: 81 kJ/mol

reactant: CC[C:1](NC)([CH2:2][Cl:3])[P:4](C)S
product: CC/[C:1](NC)=[CH:2]\[P:4](C)S.[ClH:3]
bonds: broken C1–P4, C2–Cl3, C2–H5; formed C2–P4, Cl3–H5
reaction energy: +18 kJ/mol
barrier: 200 kJ/mol

reactant: CC[C:1](P(C)S)([CH2:2]Cl)[NH:3]C
product: CC/[C:1](P(C)S)=[CH:2]\Cl.C[NH2:3]
bonds: broken C1–N3, C2–H4; formed N3–H4
reaction energy: +61 kJ/mol
barrier: 259 kJ/mol

reactant: CCC(P(C)S)([CH2:1]Cl)[NH:2]C
product: CCC(P(C)S)([CH-:1]Cl)[NH2+:2]C
bonds: broken C1–H3; formed N2–H3
reaction energy: +246 kJ/mol
barrier: 275 kJ/mol

reactant: CP(S)[C:2](CCl)([CH2:1]C)[NH:3]C
product: CP(S)/[C:2](CCl)=[CH:1]\C.C[NH2:3]
bonds: broken C1–H4, C2–N3; formed N3–H4
reaction energy: +63 kJ/mol
barrier: 315 kJ/mol

reactant: CP(S)[C:2](CCl)([CH2:1]C)[NH:3]C
product: CP(S)/[C:2](CCl)=[N:3]/C.C[CH3:1]
bonds: broken C1–C2, N3–H4; formed C1–H4
reaction energy: +63 kJ/mol
barrier: 436 kJ/mol